Calculated start, saddle point and product (gas phase, electronic energies; ±3 kJ/mol)

CCOCB(O)CC=O → C=COB(O)COCC ([1,3] shift of a group)

20
reactant, positions in Å
C -2.08 0.20 -2.70
C -1.83 0.46 -1.23
O -0.47 0.22 -0.96
C -0.14 0.36 0.41
B 1.38 0.01 0.60
O 2.09 -0.36 -0.49
C 2.12 0.07 2.00
C 1.66 -1.01 2.94
O 0.83 -1.84 2.67
H -1.84 -0.83 -2.95
H -1.47 0.87 -3.31
H -3.13 0.38 -2.94
H -2.45 -0.21 -0.61
H -2.08 1.49 -0.96
H -0.36 1.39 0.75
H -0.76 -0.31 1.03
H 1.51 -0.35 -1.26
H 3.21 -0.04 1.88
H 1.97 1.02 2.50
H 2.14 -1.01 3.94

20
transition state, 107 kJ/mol above the reactant
C -1.99 0.06 -2.69
C -1.78 0.47 -1.25
O -0.56 -0.07 -0.80
C -0.25 0.33 0.53
B 1.14 -0.35 0.91
O 1.98 -0.74 -0.12
C 2.02 0.46 2.31
C 2.02 -0.91 2.56
O 1.02 -1.51 2.03
H -2.00 -1.02 -2.77
H -1.18 0.45 -3.31
H -2.93 0.45 -3.07
H -2.60 0.11 -0.62
H -1.75 1.57 -1.16
H -0.18 1.43 0.57
H -1.04 0.03 1.22
H 1.47 -0.75 -0.93
H 2.95 1.02 2.34
H 1.14 1.00 2.62
H 2.84 -1.51 2.97

20
product, -82 kJ/mol relative to the reactant
C -2.14 -0.77 -2.91
C -2.09 -0.12 -1.55
O -0.77 -0.24 -1.04
C -0.62 0.34 0.24
B 0.86 0.10 0.71
O 1.73 -0.58 -0.08
C 2.88 0.88 3.59
C 2.51 0.38 2.42
O 1.25 0.58 1.93
H -1.88 -1.82 -2.84
H -1.45 -0.28 -3.59
H -3.15 -0.69 -3.32
H -2.78 -0.61 -0.86
H -2.36 0.94 -1.60
H -0.86 1.41 0.21
H -1.33 -0.11 0.95
H 1.27 -0.84 -0.88
H 3.87 0.70 3.96
H 2.19 1.46 4.19
H 3.16 -0.21 1.79

Bond lengths, start to saddle to product (Å; atoms in order): B5–C7 1.58, 1.84, 3.60; B5–O9 2.83, 1.61, 1.36